Computed barriers for different R in [R]CC(=O)SC with silane (addition) (gas phase, electronic energies; relative to separate molecules; lowest routes found; machine-learned potential, ±0.6 kcal/mol)

R = propargyl: C#CCCC(=O)SC.[SiH4] → C#CCCC(O[SiH3])SC

barrier relative to R = H, reaction energy (kcal/mol)
- propargyl  -0.2  -29.2
- methylsulfinyl  4.1  -30.7
- 2-hydroxyethyl  1.7  -29.2
- mercapto  -0.3  -29.7
- bromo  0.3  -30.9
- hydroxy  -2.3  -30.4
- cyclobutyl  -0.8  -28.6
- methoxycarbonyl  -2.3  -32.7
- isopropenyl  0.5  -28.5
- 2-furyl  -0.4  -31.0
- phenoxy  -1.2  -31.0
- acetamido  -0.3  -30.5
- formyl  1.1  -29.6
- fluoro  0.1  -31.3
- H  0.0  -30.0
- methyl  -0.9  -30.2
- carboxymethyl  0.6  -28.7
- fluoromethyl  -0.6  -29.9
- methylsulfonyl  1.8  -30.9
(R = H: 39.9 kcal/mol)